Lowest calculated barriers found (electronic energies, gas phase; reactants and products apart; closed-shell steps only)

**CC1=C=C(/N=N/F)CCC1**

| product | barrier (kJ/mol) | reaction energy (kJ/mol) |
|---|---|---|
| C=CCC(=C=CC)/N=N/F | 234 ± 3 | -9 ± 3 |
| CC1=CCCC2=C1N2NF | 260 ± 3 | 180 ± 3 |


**C/C=C(\OC)C(S)Br**

| product | barrier (kJ/mol) | reaction energy (kJ/mol) |
|---|---|---|
| Br.C/C=C(/C=S)OC | 127 ± 2 | 47 ± 2 |
| CC[C@]1(OC)S[C@@H]1Br | 153 ± 2 | -26 ± 2 |
| CO/C(=C/S)C(C)Br | 163 ± 9 | -30 ± 2 |
| Br.C=C/C(=C\S)OC | 198 ± 2 | 53 ± 2 |
| CC(C)C(=O)C(S)Br | 315 ± 2 | -109 ± 2 |


**C#CC(C)=O.C/C=C1/NC1F**

| product | barrier (kJ/mol) | reaction energy (kJ/mol) |
|---|---|---|
| C=C(C(C)=O)[C@H](C)C1=N[C@H]1F | 92 ± 3 | -219 ± 3 |
| C=C[C@]1(/C=C/C(C)=O)N[C@H]1F | 100 ± 3 | -220 ± 3 |
| CC(=O)C1=CN/C(=C\F)C1C | 158 ± 9 | -353 ± 3 |


**C=CN(/C=C(/C)O)CO**

| product | barrier (kJ/mol) | reaction energy (kJ/mol) |
|---|---|---|
| C/C=N/C=C(/C)O.C=O | 171 ± 3 | 44 ± 3 |
| C=C/N=C/C(C)O.C=O | 203 ± 3 | 87 ± 3 |
| C=CN/C=C(/C)O.C=O | 224 ± 3 | 88 ± 3 |
| C=CN1COC(C)(O)C1 | 295 ± 3 | -31 ± 3 |
| C#C.CC(O)/C=N\CO | 360 ± 3 | 201 ± 3 |


**CCC#CN(C)CC(C)=S**

| product | barrier (kJ/mol) | reaction energy (kJ/mol) |
|---|---|---|
| C=C(C)S.C=NC#CCC | 202 ± 3 | 76 ± 3 |
| C=C(S)CN(C)C#CCC | 249 ± 3 | 16 ± 3 |
| CC(=S)CN(C)C=C1CC1 | 396 ± 3 | 5 ± 3 |


**C=COBOC**

| product | barrier (kJ/mol) | reaction energy (kJ/mol) |
|---|---|---|
| COBCC=O | 165 ± 2 | 80 ± 2 |
| C#C.COBO | 365 ± 2 | 126 ± 2 |
| CC1COBO1 | 387 ± 2 | -89 ± 2 |